Addition, calculated barrier and reaction energy (electronic energies, gas phase; relative to the pair in contact; machine-learned potential, ±0.9 kcal/mol)

barrier, reaction energy in kcal/mol
C=[N+]([O-])[O-].COC(=O)/C=C/c1ccncc1>>COC(=O)C(C=C1C=C[N-]C=C1)C[N+](=O)[O-]  11  -3
C=[N+]([O-])[O-].COC(=O)/C=C/c1ccncc1>>COC([O-])(/C=C/c1ccncc1)C[N+](=O)[O-]  14  7
CO.Cl/[SiH]=C1\C=CC=[S+]1>>[OH2+]C[SiH](Cl)c1cccs1  40  -14
O.[O-]/C=C/F>>OC(O)[CH-]F  46  34